Loss of water, calculated (gas phase, no zero-point energy; relative to separate molecules; products apart, ions in contact; closed-shell steps only)

(reaction energy, barrier; kcal/mol)
CC(=O)COO.O=[N+]([O-])O → CC(=O)C=O.O.O=[N+]([O-])O: -52.8 ± 0.7, 33.5 ± 0.8
OC1(O)CCN1 → O.O=C1CCN1: -4.3 ± 0.4, 38.2 ± 0.4
OOCB(O)O → O.OB1COO1: 22.9 ± 0.4, 40.0 ± 0.4
OCOO → C=[O+][O-].O: 46.6 ± 0.2, 48.0 ± 0.2
CSC(ON)C(O)O → CSC(C=O)ON.O: 12.7 ± 0.6, 48.1 ± 0.6
NNC(O)S → N/N=C\S.O: 1.8 ± 0.4, 48.9 ± 0.3
OOCc1ccco1.c1cc[nH]c1 → O.O=Cc1ccco1.c1cc[nH]c1: -58.8 ± 0.9, 49.4 ± 2.3
COC#CC(N)O → COC#CC=N.O: 9.3 ± 0.5, 51.0 ± 0.5
CC/N=C(\CO)C(N)O → CC/N=C(/C=N)CO.O: 14.5 ± 0.6, 60.4 ± 0.6
CC[C@H](C)S[C@@H]1N[C@@H]1O → CC[C@H](C)S[C@H]1C=N1.O: 23.9 ± 0.6, 61.1 ± 0.6
CBC(C)O → C=CBC.O: 7.8 ± 0.3, 65.7 ± 0.4
OOCCl → O.O=CCl: -59.4 ± 0.3, 66.7 ± 0.3
C[C@H](S)[C@](C)(O)P(C)C → C/C(S)=C(\C)P(C)C.O: 9.2 ± 0.6, 67.0 ± 0.6
C=C(S)P(C)O → C=PC(=C)S.O: 36.7 ± 0.4, 67.5 ± 0.4
N=C[C@H]1CC[C@@H]1O → N=CC1=CCC1.O: 15.5 ± 0.5, 72.3 ± 0.5
CCC[C@](C)(Cl)[C@@H](C)O → C=CC(C)(Cl)CCC.O: 17.1 ± 0.6, 72.6 ± 0.6
C=C[C@H]1S[C@H](CO)[C@H](P)[C@@H]1C → C=C[C@H]1SC(=C)[C@H](P)[C@@H]1C.O: 8.0 ± 0.8, 73.5 ± 0.8
C[C@H](O)[C@H](N)N(C)C → C=CC(N)N(C)C.O: 18.4 ± 0.6, 73.6 ± 0.6
C=CN1CN=CC(O)O1 → C=CN1C=NC=CO1.O: 17.2 ± 0.6, 74.2 ± 0.6
C=CSCC(O)CC → C=CSC/C=C/C.O: 14.7 ± 0.6, 75.3 ± 0.6
OCCOO → C=COO.O: 10.9 ± 0.2, 75.4 ± 0.2
C[C@H](O)[C@@H](Br)N[SiH](C)C → C=CC(Br)N[SiH](C)C.O: 19.2 ± 0.6, 77.1 ± 0.6
C[C@H](O)[C@@H](Br)N[SiH](C)C → C/C=C(/Br)N[SiH](C)C.O: 18.2 ± 0.6, 77.3 ± 0.6
[NH+]#CN(CCC(=O)O)[N+](=O)[O-] → O.[NH+]#CN(CC=C=O)[N+](=O)[O-]: 38.3 ± 0.8, 80.2 ± 0.8
C[C@@H](/C=C/CO)[C@H](C)ON → C=C=C[C@H](C)[C@H](C)ON.O: 22.3 ± 0.7, 82.7 ± 0.7